Loss of carbon dioxide, calculated (electronic energies, gas phase; products apart; closed-shell steps only; machine-learned potential, ±0.5 kcal/mol)

barrier, reaction energy in kcal/mol
CC(=O)C(=C=O)C(=O)O | CC(O)=C=C=O.O=C=O | 21.6 | 17.1
C=C1CNOC(=O)S1 | C=C([S-])C=[NH2+].O=C=O | 58.3 | -33.5
C/N=C/C(C)(F)OC=O | CN/C=C(\C)F.O=C=O | 59.1 | -8.3
CC(=O)C(=C=O)C(=O)O | CC(=O)C#CO.O=C=O | 62.3 | 35.4